Substituent effects on [R]C=C with hydroxyborane (addition), calculated (electronic energies, gas phase; relative to separate molecules; lowest routes found; ±2 kJ/mol)

R = fluoro: BO.C=CF → CC(F)BO

barrier relative to R = H, reaction energy (kJ/mol)
R = carbamoyl, -6, -146
R = H, 0, -150
R = 2-oxopropyl, +2, -156
R = chloromethyl, +2, -145
R = difluoromethyl, +4, -154
R = methyl, +10, -134
R = cyanomethyl, +12, -144
R = allyl, +17, -138
R = fluoro, +26, -148
(R = H: 55 kJ/mol)